Computed reactant, transition state and product (gas phase, electronic energies; from a machine-learned potential, ±0.6 kcal/mol)

F[C@@H]1OC[C@@](F)(Cl)O1 → Cl.FC1=COC(F)O1 (loss of hydrogen chloride)

Reactant (Å):
F -1.19 -1.04 -1.59
C -0.25 -1.23 -0.61
O -0.78 -0.92 0.62
C -0.61 0.48 0.76
C 0.66 0.75 -0.05
F 0.53 1.85 -0.82
Cl 2.11 0.97 0.94
O 0.81 -0.37 -0.85
H 0.07 -2.27 -0.65
H -1.43 1.03 0.30
H -0.50 0.72 1.81

Transition state (Å), 53.4 kcal/mol above it:
F -0.82 -1.81 -1.62
C -0.22 -1.15 -0.65
O -1.14 -0.65 0.22
C -0.66 0.63 0.64
C 0.09 1.04 -0.52
F 0.55 2.20 -0.74
Cl 1.83 -0.44 1.68
O 0.40 0.10 -1.30
H 0.63 -1.67 -0.22
H -1.46 1.27 0.99
H 0.24 0.44 1.39

Product (Å), at 26.1 kcal/mol:
F -1.08 -1.41 -1.75
C -0.24 -1.09 -0.74
O -0.98 -0.69 0.37
C -0.96 0.71 0.34
C -0.06 1.08 -0.56
F 0.36 2.24 -0.95
Cl 2.03 -0.48 2.10
O 0.54 0.01 -1.15
H 0.39 -1.94 -0.51
H -1.63 1.25 0.98
H 1.07 0.28 1.74

Bond lengths, start to saddle to product (Å; atoms in order): C4–H11 1.08, 1.19, 2.50; C5–Cl7 1.77, 3.18, 3.72; Cl7–H11 2.77, 1.85, 1.28